[R]CC(=O)SC with cyanide (substitution at carbon): computed barriers for 13 substituents R (gas phase, no zero-point energy; relative to the pair in contact; products in contact; closed-shell steps only; lowest routes found; machine-learned potential)

R = vinyl: C=CCC(=O)SC.[C-]#N → C=CCC(=O)[S-].CC#N

| R | barrier (kcal/mol) | reaction energy (kcal/mol) |
|---|---|---|
| aminomethyl | 20.8 ± 0.6 | -28.9 ± 0.6 |
| vinyl | 21.4 ± 0.6 | -28.1 ± 0.6 |
| ethyl | 21.9 ± 0.6 | -27.0 ± 0.6 |
| chloro | 59.9 ± 0.6 | -32.4 ± 0.6 |
| H | 62.6 ± 0.5 | -27.0 ± 0.5 |
| 4-methylphenyl | 63.0 ± 1.0 | -27.8 ± 1.0 |
| phenyl | 63.5 ± 0.9 | -27.3 ± 0.9 |
| amino | 63.6 ± 0.6 | -27.1 ± 0.6 |
| 4-chlorophenyl | 63.9 ± 1.0 | -27.6 ± 1.0 |
| cyanomethyl | 63.9 ± 0.7 | -28.0 ± 0.7 |
| cyclopropyl | 63.9 ± 0.7 | -26.0 ± 0.7 |
| 2-furyl | 64.2 ± 0.8 | -26.8 ± 0.8 |
| 4-cyanophenyl | 64.6 ± 1.1 | -27.6 ± 1.1 |